Computed reactions and barriers (electronic energies, gas phase; products apart; machine-learned potential)

O=[C:1]1CC/[C:2]1=[N:3]\[F:4] → O=[C:1]1CC[C:2]([F:4])=[N:3]1 (rearrangement): broken C1–C2, N3–F4; formed C1–N3, C2–F4; reaction energy -3.16 ± 0.02 eV   activation energy 1.97 ± 0.03 eV

O=[C:1]1[CH2:2]C/[C:3]1=[N:4]\[F:5] → O=[C:1]=[CH:2]C[C:3]#[N:4].[FH:5] (loss of hydrogen fluoride): broken C1–C3, C2–H6, N4–F5; formed F5–H6; reaction energy -1.89 ± 0.02 eV   activation energy 1.99 ± 0.03 eV

O=[C:1]1[CH2:2][CH2:3]/[C:4]1=N\F → O=[C:1]=[C:4]=NF.[CH2:2]=[CH2:3] (retro-[2+2] cycloaddition): broken C1–C2, C3–C4; reaction energy 2.16 ± 0.02 eV   activation energy 2.66 ± 0.02 eV

O=C1C[CH2:1]/[C:2]1=[N:3]\[F:4] → O=C(C[CH2:1][F:4])[C:2]#[N:3] (rearrangement): broken C1–C2, N3–F4; formed C1–F4; reaction energy -2.29 ± 0.02 eV   activation energy 2.95 ± 0.09 eV

O=[C:1]1[CH2:2]C/[C:3]1=N\F → O=[C:1]=[CH:2]C/[CH:3]=N\F (rearrangement): broken C1–C3, C2–H4; formed C3–H4; reaction energy -0.02 ± 0.02 eV   activation energy 3.51 ± 0.02 eV

F/N=C1\C[CH2:2]C1=[O:1] → F/N=C1\C[CH:2]=C1[OH:1] (rearrangement): broken C2–H3; formed O1–H3; reaction energy 0.39 ± 0.02 eV   activation energy 3.60 ± 0.02 eV